Easiest reactions found, calculated (gas phase, electronic energies; reactants and products apart)

reaction, barrier, reaction energy (kcal/mol)
C#CCC(C)(O)CN>>C=C=C.CC(=O)CN,46.1 ± 0.6,13.7 ± 0.6
C#CCC(C)(O)CN>>C#C/C=C(/C)CN.O,67.0 ± 0.6,14.6 ± 0.6
C#CCC(C)(O)CN>>C#CCC(=C)CN.O,73.8 ± 0.6,19.6 ± 0.6
C#CCC(C)(O)CN>>C#CCC(C)=O.CN,91.0 ± 0.6,16.7 ± 0.6
C=CNN(C)N.ClCC1CC=N1>>CN(N)NCCC1CC(CCl)=N1,38.5 ± 0.8,-22.1 ± 0.8
C=CNN(C)N.ClCC1CC=N1>>CN(N)/N=C/CN1CCC1CCl,46.9 ± 0.8,-23.2 ± 0.8
C[C+](C)Cc1ccncc1>>C[C@H]1CC2=CC=[N+]=C[C@H]2C1,32.5 ± 0.7,-3.7 ± 0.7
C[C+](C)Cc1ccncc1>>CC[C+](C)c1ccncc1,33.9 ± 0.7,-3.5 ± 0.7
CC(=O)OC[C+](C)C>>CC(=O)/[O+]=C/C(C)C,5.4 ± 0.3,-10.0 ± 0.3